Lowest calculated barriers found (gas phase, no zero-point energy; reactants and products apart; closed-shell steps only; from a machine-learned potential)

reactant: CC(=S)[C@H](C)[C@@H]1C[C@H]1C
product: C/C=C/CC(C)C(C)=S
reaction energy: -0.27 ± 0.03 eV
barrier: 3.24 ± 0.09 eV

reactant: CC(=S)[C@H](C)[C@@H]1C[C@H]1C
product: C=C[C@@H](C)[C@@H](C)C(C)=S
reaction energy: -0.20 ± 0.03 eV
barrier: 3.53 ± 0.09 eV

reactant: O[C@]12C[C@H]1CC(F)=CO2
product: O=C1CC1C/C(F)=C\O
reaction energy: +0.73 ± 0.03 eV
barrier: 2.29 ± 0.03 eV

reactant: O[C@]12C[C@H]1CC(F)=CO2
product: CC1CC(F)=COC1=O
reaction energy: -1.40 ± 0.03 eV
barrier: 2.47 ± 0.03 eV

reactant: O[C@]12C[C@H]1CC(F)=CO2
product: O=C[C@@H](F)C[C@@H]1C=C1O
reaction energy: +1.20 ± 0.03 eV
barrier: 2.85 ± 0.03 eV

reactant: O[C@]12C[C@H]1CC(F)=CO2
product: O=C1CCCC(F)=CO1
reaction energy: -1.20 ± 0.03 eV
barrier: 2.92 ± 0.03 eV

reactant: O[C@]12C[C@H]1CC(F)=CO2
product: O=C[C@H](F)C[C@@H]1CC1=O
reaction energy: +0.38 ± 0.03 eV
barrier: 3.16 ± 0.03 eV

reactant: CO/C(=N/NS)C(F)(S)Cl
product: COC(/N=N/S)=C(\F)S.Cl
reaction energy: +0.67 ± 0.03 eV
barrier: 1.42 ± 0.03 eV

reactant: CO/C(=N/NS)C(F)(S)Cl
product: CO/C(=[NH+]/N[S-])C(F)(S)Cl
reaction energy: +1.18 ± 0.03 eV
barrier: 1.49 ± 0.03 eV

reactant: CO/C(=N/NS)C(F)(S)Cl
product: COC(/N=N/S)=C(\S)Cl.F
reaction energy: +0.39 ± 0.03 eV
barrier: 1.76 ± 0.03 eV

reactant: CO/C(=N/NS)C(F)(S)Cl
product: COC(/N=N/S)=C(/S)Cl.F
reaction energy: +0.36 ± 0.03 eV
barrier: 1.85 ± 0.03 eV

reactant: CO/C(=N/NS)C(F)(S)Cl
product: CO/C(=N/NS)C(=S)Cl.F
reaction energy: +0.14 ± 0.03 eV
barrier: 2.16 ± 0.03 eV

reactant: C=CC(CP(C)C)SC
product: C/C=C/CP(C)C.C=S
reaction energy: +1.06 ± 0.03 eV
barrier: 1.80 ± 0.03 eV

reactant: C=CC(CP(C)C)SC
product: CS[C@H]1CP(C)C[C@H]1C
reaction energy: -0.74 ± 0.03 eV
barrier: 4.04 ± 0.03 eV

reactant: CC(=O)C(F)CS
product: C[C@]1(O)SC[C@@H]1F
reaction energy: +0.23 ± 0.02 eV
barrier: 2.00 ± 0.02 eV

reactant: CC(=O)C(F)CS
product: C/C(O)=C\F.C=S
reaction energy: +1.88 ± 0.02 eV
barrier: 2.09 ± 0.02 eV

reactant: CC(=O)C(F)CS
product: CC(=O)/C=C/S.F
reaction energy: +0.42 ± 0.02 eV
barrier: 2.82 ± 0.02 eV

reactant: CC(=O)C(F)CS
product: C/C(O)=C(\F)CS
reaction energy: +0.54 ± 0.02 eV
barrier: 3.06 ± 0.02 eV

reactant: CC(=O)C(F)CS
product: C=C(O)C(F)CS
reaction energy: +0.49 ± 0.02 eV
barrier: 3.07 ± 0.02 eV

reactant: CC(=O)C(F)CS
product: C.O=C1SCC1F
reaction energy: +0.53 ± 0.02 eV
barrier: 3.22 ± 0.03 eV

reactant: CC(=O)C(F)CS
product: C=C(F)C(C)=O.S
reaction energy: +0.87 ± 0.02 eV
barrier: 3.25 ± 0.02 eV

reactant: C=C(C)BO.FCC1(S)CC1
product: CC(C)(BO)SC1(CF)CC1
reaction energy: -0.90 ± 0.03 eV
barrier: 1.54 ± 0.03 eV

reactant: C=C(C)BO.FCC1(S)CC1
product: CC(BO)CSC1(CF)CC1
reaction energy: -0.79 ± 0.03 eV
barrier: 1.97 ± 0.03 eV

reactant: C=C(C)BO.FCC1(S)CC1
product: C[C@H](BO)C[C@H](F)C1(S)CC1
reaction energy: -0.93 ± 0.03 eV
barrier: 3.46 ± 0.04 eV

reactant: C=C(C)BO.FCC1(S)CC1
product: CC(C)(BO)[C@H]1C[C@]1(S)CF
reaction energy: -0.88 ± 0.03 eV
barrier: 4.00 ± 0.03 eV

reactant: CSOC(C)ON
product: CC=O.CSON
reaction energy: +0.59 ± 0.02 eV
barrier: 2.54 ± 0.02 eV

reactant: CSOC(C)ON
product: C=CON.CSO
reaction energy: +1.04 ± 0.02 eV
barrier: 2.57 ± 0.02 eV

reactant: CSOC(C)ON
product: C=S.CC(O)ON
reaction energy: +0.39 ± 0.02 eV
barrier: 2.58 ± 0.02 eV

reactant: CC(N)(Br)C=C=N
product: C/C(Br)=C\C#N.N
reaction energy: -0.24 ± 0.02 eV
barrier: 1.77 ± 0.02 eV

reactant: CC(N)(Br)C=C=N
product: C#CN.CC(=N)Br
reaction energy: +1.42 ± 0.02 eV
barrier: 2.50 ± 0.02 eV